Calculated barriers (gas phase, electronic energies; relative to the pair in contact; closed-shell steps only; ±3 kJ/mol)

reaction, barrier (kJ/mol)
COC(=O)OCC1CC1.[Br-]>>CBr.O=C([O-])OCC1CC1,269
COC(=O)COC(=O)OC.[Br-]>>COC(=O)CBr.COC(=O)[O-],108
COC(=O)COC(=O)OC.[Br-]>>CBr.COC(=O)OCC(=O)[O-],258
COC(=O)COC(=O)OC.[Br-]>>CBr.COC(=O)COC(=O)[O-],268
COC(=O)COC(=O)OC.[Br-]>>COC(=O)OCBr.CO[C-]=O,303
COC(=O)OCC1CCC1.[Br-]>>CBr.O=C([O-])OCC1CCC1,88
COC(=O)OCc1ccc(C#N)cc1.[Cl-]>>COC(=O)[O-].N#Cc1ccc(CCl)cc1,251
COC(=O)OCc1ccc(C#N)cc1.[Cl-]>>CCl.N#Cc1ccc(COC(=O)[O-])cc1,258